Easiest reactions found, calculated (gas phase, no zero-point energy; products apart; closed-shell steps only; from a machine-learned potential)

Reactions of CCCCN(N)CC
- CCC/C=N/CC.N: ΔE -0.57 ± 0.02 eV, activation energy 2.87 ± 0.09 eV
- C/C=N/CCCC.N: ΔE -0.59 ± 0.02 eV, activation energy 3.30 ± 0.02 eV
- CCC/C=N\CC.N: ΔE -0.42 ± 0.02 eV, activation energy 3.41 ± 0.02 eV
Reactions of C=C(C#N)[Si-](S)[S+]1C=C(O)OO1
- C=C(C#N)[Si@]1(S)S[C@@H]1C(=O)[OH+][O-]: ΔE -0.65 ± 0.04 eV, activation energy 2.00 ± 0.04 eV
Reactions of C[C@H]1CCB[C@@H]1CN
- C[C@H]1CC[BH2-][C@@H]1C=[NH2+]: ΔE 0.55 ± 0.02 eV, activation energy 0.73 ± 0.02 eV
- BCCC(C)/C=C\N: ΔE 0.56 ± 0.02 eV, activation energy 0.82 ± 0.02 eV
- C=C1BCCC1C.N: ΔE 0.45 ± 0.02 eV, activation energy 2.03 ± 0.02 eV
- CC1CCB(CN)C1: ΔE -0.36 ± 0.02 eV, activation energy 2.21 ± 0.02 eV
- C=BC(CN)C(C)C: ΔE 1.24 ± 0.02 eV, activation energy 2.92 ± 0.03 eV
Reactions of C=CCC(=C=S)CC
- CC[C@]12C[C@H]1CC2=S: ΔE 0.08 ± 0.02 eV, activation energy 1.16 ± 0.02 eV
- C=CCSC#CCC: ΔE 0.56 ± 0.02 eV, activation energy 1.47 ± 0.02 eV
- C=C1CC1(C=S)CC: ΔE 0.53 ± 0.02 eV, activation energy 2.68 ± 0.03 eV
- C#C.C=C(C=S)CC: ΔE 1.46 ± 0.02 eV, activation energy 3.26 ± 0.02 eV
Reactions of CN(CCC(=O)O)N=O
- C/N=N/O.C=CC(=O)O: ΔE 1.03 ± 0.03 eV, activation energy 2.17 ± 0.03 eV
- CN(CC=C(O)O)N=O: ΔE 0.86 ± 0.03 eV, activation energy 3.29 ± 0.03 eV
- CCN(C)N=O.O=C=O: ΔE -0.18 ± 0.03 eV, activation energy 3.42 ± 0.03 eV
- CN(CC=C=O)N=O.O: ΔE 1.71 ± 0.03 eV, activation energy 3.57 ± 0.03 eV
Reactions of C#CCN(C)N=O
- C=C=CO/N=N/C: ΔE 0.25 ± 0.02 eV, activation energy 2.02 ± 0.02 eV
- C#C/C=N/C.N=O: ΔE 1.30 ± 0.09 eV, activation energy 2.56 ± 0.02 eV
- C#CCN=C.N=O: ΔE 1.42 ± 0.02 eV, activation energy 2.57 ± 0.02 eV
- C=C=C.C=NN=O: ΔE 1.23 ± 0.02 eV, activation energy 2.66 ± 0.02 eV
- C[N+]1(N=O)C=[C-]C1: ΔE 3.09 ± 0.02 eV, activation energy 3.15 ± 0.02 eV
- C#CN=O.C=NC: ΔE 1.80 ± 0.02 eV, activation energy 3.24 ± 0.02 eV
Reactions of CSCN(C)N=O
- C=NC.CSN=O: ΔE 1.11 ± 0.02 eV, activation energy 2.10 ± 0.02 eV
- CO/N=N/CSC: ΔE 0.37 ± 0.02 eV, activation energy 2.50 ± 0.02 eV
- C/N=C\SC.N=O: ΔE 1.29 ± 0.09 eV, activation energy 2.56 ± 0.02 eV
- C=NCSC.N=O: ΔE 1.56 ± 0.09 eV, activation energy 2.76 ± 0.02 eV
- CN1CSCN1O: ΔE 0.60 ± 0.02 eV, activation energy 3.59 ± 0.02 eV
Reactions of CC(C)CN(C)N=O
- C=NCC(C)C.N=O: ΔE 1.52 ± 0.09 eV, activation energy 2.68 ± 0.02 eV
- C/N=N\O.C=C(C)C: ΔE 0.91 ± 0.02 eV, activation energy 3.05 ± 0.02 eV
- C=C(C)C.CNN=O: ΔE 0.88 ± 0.02 eV, activation energy 3.77 ± 0.03 eV
Reactions of CN(Cc1ccc(C(F)(F)F)cc1)N=O
- C/[N+](=C/c1ccc(C(F)(F)F)cc1)[N-]O: ΔE 1.10 ± 0.05 eV, activation energy 1.62 ± 0.05 eV
- C/N=C/c1ccc(C(F)(F)F)cc1.N=O: ΔE 1.20 ± 0.10 eV, activation energy 2.45 ± 0.05 eV
- C=C1C=CC(C(F)(F)F)=CC1O/N=N/C: ΔE 1.54 ± 0.05 eV, activation energy 2.82 ± 0.05 eV
Reactions of CC(=O)OCN(C)N=O
- C=NCOC(C)=O.N=O: ΔE 1.48 ± 0.09 eV, activation energy 2.67 ± 0.03 eV
- C=O.CC(=O)N(C)N=O: ΔE 0.97 ± 0.03 eV, activation energy 2.86 ± 0.03 eV
- C=C(O)OCN(C)N=O: ΔE 1.18 ± 0.03 eV, activation energy 3.25 ± 0.03 eV
- CC(=O)CN(CO)N=O: ΔE 0.49 ± 0.03 eV, activation energy 4.08 ± 0.03 eV
Reactions of CN(CCc1ccccc1)N=O
- C/N=C/Cc1ccccc1.N=O: ΔE 1.40 ± 0.09 eV, activation energy 2.62 ± 0.04 eV
- C=NCCc1ccccc1.N=O: ΔE 1.53 ± 0.09 eV, activation energy 2.71 ± 0.04 eV
Reactions of C#CCCN(C)N=O
- C#CC=C.C/N=N/O: ΔE 0.94 ± 0.02 eV, activation energy 2.45 ± 0.03 eV
- CN1CC=C=CN1O: ΔE 1.55 ± 0.02 eV, activation energy 2.53 ± 0.03 eV
- C#CCCN=C.N=O: ΔE 1.50 ± 0.09 eV, activation energy 2.64 ± 0.02 eV
- C=C=CN=O.C=NC: ΔE 1.31 ± 0.02 eV, activation energy 2.68 ± 0.02 eV
- C#CC/C=N\C.N=O: ΔE 1.57 ± 0.02 eV, activation energy 2.73 ± 0.03 eV
- C#CCN=O.C=NC: ΔE 1.53 ± 0.02 eV, activation energy 3.26 ± 0.03 eV